Calculated barriers (gas phase, no zero-point energy; relative to the pair in contact; ±0.9 kcal/mol)

Start: C=[N+]([O-])[O-].CC(C)c1ccccc1

| product | barrier (kcal/mol) | kind |
|---|---|---|
| C[C-](C)c1ccccc1.C[N+](=O)[O-] | 29.9 | hydrogen transfer between molecules |
| CC[N+](=O)[O-].C[CH-]c1ccccc1 | 58.5 | substitution at carbon |

---

Start: O=C1C=C(c2ccc([N+](=O)[O-])cc2)C(=O)O1.[OH-]

| product | barrier (kcal/mol) | kind |
|---|---|---|
| O=C1OC(=O)C(O)C1=C1C=CC(=[N+]([O-])[O-])C=C1 | 5.2 | addition |